Easiest calculated reactions found for NC1=CCC1, by partner (gas phase, no zero-point energy; reactants and products apart; ±2 kJ/mol)

| partner | products | barrier (kJ/mol) | reaction energy (kJ/mol) |
|---|---|---|---|
| hydrogen chloride | NC1(Cl)CCC1 | 27 | -96 |
| formonitrile oxide | N[C@]12CC[C@H]1C=NO2 | 46 | -219 |
| phosphaethene | N=C1CCC1CP | 49 | -128 |
| nitrone | CN1C[C@H]2CC[C@@]2(N)O1 | 54 | -157 |
| furan | N[C@]12CC[C@H]1[C@@H]1C=C[C@H]2O1 | 113 | -62 |
| imidazole | NC1(C2C=NC=N2)CCC1 | 123 | -39 |
| dimethylamine | CNC.N=C1CCC1 | 141 | -20 |
| phosphine | NC1(P)CCC1 | 161 | -94 |
| water | NC1(O)CCC1 | 181 | -76 |